Computed activation energies (electronic energies, gas phase)

# C=C(N)[C@@]1(OC)C(=C)[C@H]1O
→ C=C(C=O)/C(OC)=C(\C)N: barrier 73 ± 3 kJ/mol
→ C=C1[C@@H](O)[C@@]1(OC)C(C)=N: barrier 261 ± 3 kJ/mol  ([1,3] hydrogen shift)
→ C#C[C@@H](O)[C@@H](OC)C(=C)N: barrier 306 ± 9 kJ/mol